Computed reactions and their energies (electronic energies, gas phase; relative to separate molecules; products apart, ions in contact; closed-shell steps only; machine-learned potential)

Start: O=C1NC(=O)[C@@H](C2CC2)[C@H]1[SiH3]

| product | reaction energy (kcal/mol) | kind |
|---|---|---|
| O=C1N=C(O)[C@@H](C2CC2)[C@H]1[SiH3] | 15.9 ± 0.8 | [1,3] hydrogen shift |
| O=C=NC(=O)C(C[SiH3])C1CC1 | 19.0 ± 0.8 |  |
| O=C=NC(=O)C([SiH3])CC1CC1 | 18.0 ± 0.8 |  |

Start: CO[C@@H]1C(=O)NC(=O)[C@H]1Oc1ccccc1

| product | reaction energy (kcal/mol) | kind |
|---|---|---|
| CO[C@@H]1C(O)=NC(=O)[C@H]1Oc1ccccc1 | 16.5 ± 1.1 | [1,3] hydrogen shift |

Start: C[C@@H](Cl)[C@H](N)O[SiH3]

| product | reaction energy (kcal/mol) | kind |
|---|---|---|
| CC(Cl)C=N.O[SiH3] | 16.6 ± 0.5 |  |
| CCCl.N=CO[SiH3] | 14.2 ± 0.5 |  |

Start: CC#C[C@@H]1C(=O)NC(=O)[C@@H]1c1ccncc1

| product | reaction energy (kcal/mol) | kind |
|---|---|---|
| CC1=C2[C@@H]3C=N[C@H]1C=C3[C@H]1C(=O)NC(=O)[C@@H]21 | 41.1 ± 1.1 |  |

Start: CC(=O)O[C@@H]1C(=O)NC(=O)[C@H]1[N+](=O)[O-]

| product | reaction energy (kcal/mol) | kind |
|---|---|---|
| CC(=O)OC1=CC(=O)NC1=O.O=NO | 11.2 ± 1.0 |  |
| CC(=O)OC1C(=O)NC(=O)/C1=[N+](/[O-])O | 5.3 ± 1.0 | [1,3] hydrogen shift |
| CC(=O)O[C@@H]1C(=O)NC(=O)[C@H]1ON=O | -0.9 ± 1.0 | [1,2] shift of a group |
| CC(=O)O/[N+]([O-])=C/C(=O)NC(=O)C=O | 30.2 ± 1.0 |  |

Start: C=C(N)/C(C)=C/CC

| product | reaction energy (kcal/mol) | kind |
|---|---|---|
| CCC1CC(N)=C1C | 5.8 ± 0.6 | ring closure (ring of 4) |
| CC/C=C(\C)C(C)=N | -4.7 ± 0.6 | [1,3] hydrogen shift |

Start: C[C@@H](N)[C@H](F)NO

| product | reaction energy (kcal/mol) | kind |
|---|---|---|
| CC(N)/C=N/O.F | 5.0 ± 0.5 | loss of hydrogen fluoride |
| CC(N)C(=N)F.O | -31.3 ± 0.5 | loss of water |
| C=CC(F)NO.N | 18.9 ± 0.5 | loss of ammonia |
| C[C@@H](N)N[C@@H](O)F | -39.0 ± 0.5 |  |

Start: O=NSCO.SNC1=CCC1

| product | reaction energy (kcal/mol) | kind |
|---|---|---|
| OCSNOC1CC/C1=N\S | -19.1 ± 0.8 | addition |
| O=NSNC1=CCC1.OCS | -5.3 ± 0.8 |  |
| OC/[S+]=N/O.[S-]NC1=CCC1 | 19.8 ± 2.1 | hydrogen transfer between molecules |

Start: CC(=O)[C@@H]1C(=O)NC(=O)[C@@H]1[C@@H]1CO1

| product | reaction energy (kcal/mol) | kind |
|---|---|---|
| CC(=O)[C@@H]1C(O)=NC(=O)[C@@H]1[C@@H]1CO1 | 16.4 ± 0.9 | [1,3] hydrogen shift |
| CC(=O)[C@@H]1C(=O)N=C(O)[C@@H]1[C@@H]1CO1 | 16.5 ± 0.9 | [1,3] hydrogen shift |
| CC(=O)[C@@H]1C(=O)NC(=O)[C@@H]1C(C)=O | -29.5 ± 0.9 |  |
| [CH2-]/[O+]=C\[C@H]1C(=O)NC(=O)[C@H]1C(C)=O | 44.4 ± 0.9 | ring opening |
| CC(=O)C[C@H](C(=O)N=C=O)[C@@H]1CO1 | 16.2 ± 0.9 |  |

Start: C/C=C(\C)C(C)CC=O

| product | reaction energy (kcal/mol) | kind |
|---|---|---|
| C=C1[C@@H](C)[C@@H](O)C[C@@H]1C | -7.4 ± 0.4 |  |
| C=C1[C@H](C)CCO[C@@H]1C | -2.9 ± 0.4 |  |
| CC[C@@]1(C)OC=C[C@@H]1C | -5.2 ± 0.4 |  |
| C/C=C(\C)C(C)/C=C/O | 7.8 ± 0.4 | [1,3] hydrogen shift |
| C/C=C/C.C=CCC=O | 25.4 ± 0.4 |  |
| C/C=C(\CC=O)C(C)C | -0.5 ± 0.4 |  |

Start: C/C(P)=C(\N)C(C)(N)Br

| product | reaction energy (kcal/mol) | kind |
|---|---|---|
| Br.C=C(N)/C(N)=C(/C)P | 18.9 ± 0.6 | loss of hydrogen bromide |
| C[C@@H](P)C(=N)[C@@](C)(N)Br | -4.0 ± 0.6 | [1,3] hydrogen shift |
| C.CC(=P)/C(N)=C(\N)Br | 22.1 ± 0.6 | loss of methane |

Start: C=C(C)C(F)(CO)C(C)C

| product | reaction energy (kcal/mol) | kind |
|---|---|---|
| C=O.CC(C)=C(F)C(C)C | 18.7 ± 0.7 | loss of formaldehyde |
| C=CC.CC(C)=C(F)CO | 25.6 ± 0.7 | loss of propene |
| C[C@@H]1CC(C)(C)[C@@]1(F)CO | -0.5 ± 0.7 |  |
| CC(C)[C@@]1(F)COC[C@@H]1C | -8.9 ± 0.7 |  |
| CC(C)[C@@]1(F)COC[C@H]1C | -9.2 ± 0.7 |  |
| C=C(C)C(F)C(C)C.C=O | 20.3 ± 0.7 | loss of formaldehyde |